Isomers, calculated energies in kJ/mol (electronic energies, gas phase; best shapes found; from a machine-learned potential)

isomer,energy
C=C=CCOC=O,0
C#C/C=C\OCO,85 ± 1
C#CC1COCO1,89 ± 1
C#CC(=C)OCO,98 ± 1
C#CC(=O)COC,99 ± 1
C1=CCOCOC=1,138 ± 1
C1=C2OCOCC12,197 ± 1

isomer,energy
CC1=C([S-])C(=N)C=[O+]1,0
CC1=C2SNC2=CO1,29 ± 9
C=C1OCC23N[S+]2[C-]13,66 ± 9